Computed reactions, easiest found (gas phase, no zero-point energy; reactants and products apart; closed-shell steps only; machine-learned potential)

From C=C1CC(F)(Br)CO1
→ Br.C=C1C=C(F)CO1: barrier 56 ± 1 kcal/mol, reaction energy +18 ± 1 kcal/mol
→ Br.C=C1CC(F)=CO1: barrier 60 ± 1 kcal/mol, reaction energy +24 ± 1 kcal/mol
→ C=C1C=C(Br)CO1.F: barrier 64 ± 1 kcal/mol, reaction energy +10 ± 1 kcal/mol
→ C=C1CC(Br)=CO1.F: barrier 70 ± 1 kcal/mol, reaction energy +14 ± 1 kcal/mol
→ C=C1C[C@@H](F)[C@@H](Br)O1: barrier 74 ± 1 kcal/mol, reaction energy -1 ± 1 kcal/mol
→ C=C1OC[C@@H](F)[C@H]1Br: barrier 75 ± 1 kcal/mol, reaction energy +3 ± 1 kcal/mol
→ C=C=CC(F)(Br)CO: barrier 83 ± 1 kcal/mol, reaction energy +25 ± 1 kcal/mol
→ CC1=[O+][CH-]C(F)(Br)C1: barrier 85 ± 1 kcal/mol, reaction energy +42 ± 1 kcal/mol
→ C=CCC(F)(Br)C=O: barrier 88 ± 1 kcal/mol, reaction energy +6 ± 1 kcal/mol

---

From C[BH2-]O/C(OCCC(C)=O)=[O+]\C
→ CBOC(OC)OCCC(C)=O: barrier 16 ± 1 kcal/mol, reaction energy -23 ± 1 kcal/mol

---

From C[C@@H](F)[C@@]1(C)N[C@H]1N
→ C[C@@H](F)[C@@](C)(N)C=N: barrier 49 ± 1 kcal/mol, reaction energy -14 ± 1 kcal/mol

---

From Fn1cccc1.O=NC(O)F
→ O[C@@H](F)N1O[C@@H]2C=C[C@H]1N2F: barrier 15 ± 1 kcal/mol, reaction energy -16 ± 1 kcal/mol
→ O/C(F)=N\OC1C=CN(F)C1: barrier 34 ± 1 kcal/mol, reaction energy -24 ± 1 kcal/mol
→ O=N[C@@H](F)O[C@@H]1CC=CN1F: barrier 43 ± 1 kcal/mol, reaction energy -2 ± 1 kcal/mol
→ O=N[C@@H](F)O[C@@H]1C=CCN1F: barrier 43 ± 2 kcal/mol, reaction energy +1 ± 1 kcal/mol
→ O=N[C@@H]1C=CN(F)[C@@H]1[C@H](O)F: barrier 50 ± 1 kcal/mol, reaction energy -13 ± 1 kcal/mol